Loss of ethylene, calculated barrier (gas phase, electronic energies; closed-shell steps only)

(barrier; kcal/mol)
CC#CC(O)(CC)OO>>C=C.CC=C=C(O)OO  67.3 ± 0.4
C=CC(O)OC(=O)CCCO>>C=C.O=COC(=O)CCCO  88.7 ± 0.5
CCN1OCC1=C=C=O>>C=C.O=C=CC1=NOC1  49.3 ± 0.6
C#CN(CC)C(=C)CC>>C=C.C=C=NC(=C)CC  51.8 ± 0.6
CCOCC(F)BO>>C=C.OBC(F)CO  77.9 ± 0.6
C#CC1(OCC)CN1O>>C#CC1(O)CN1O.C=C  70.4 ± 0.6
CCC/C=C(\C)C=O>>C=C.C=CC(C)C=O  64.5 ± 0.3
CCOCC(O)CC>>C=C.CCC(O)CO  71.0 ± 0.3
C=C[C@H](O)[C@H](CC)OC>>C=C.CCC(C=O)OC  91.3 ± 0.4
CCSC1(OC)CO1>>C=C.COC1(S)CO1  74.8 ± 0.6
CCN(F)C#CBr>>C=C.FN=C=CBr  45.4 ± 0.5
C=CC(CC)OC(=O)CS>>C/C=C/OC(=O)CS.C=C  62.4 ± 0.7